Calculated barriers (electronic energies, gas phase; relative to separate molecules; closed-shell steps only)

From CC1=C(CO)N1.CP1=NC=[NH+]C=1[O-]
→ CP1=[NH+][C@H]([C@]2(C)N=C2CO)NC=1[O-]: activation energy 9 ± 1 kcal/mol
→ C=C1N[C@]1(CO)[C@H]1NC([O-])=P(C)=[NH+]1: activation energy 24 ± 1 kcal/mol
From C#CC(=C)N=C=C
→ C=C=C=CCC#N: activation energy 24 ± 1 kcal/mol
→ C#C/N=C(/C)C#C: activation energy 84 ± 1 kcal/mol
From CCC(=C(C)C)C(P)C(C)C
→ C.C=C(C)C(=C)C(P)C(C)C: activation energy 81 ± 2 kcal/mol
From NCC#C/C=N\N
→ N=NC=C=CCN: activation energy 41 ± 1 kcal/mol
→ C#C/C=N\N.C=N: activation energy 74 ± 1 kcal/mol
→ NC=C=C=CNN: activation energy 84 ± 1 kcal/mol
From C[C@H]1C=CC[C@@]1(O)S
→ CC1C=CCC1=S.O: activation energy 39 ± 1 kcal/mol
→ CC1C=CCC1=O.S: activation energy 45 ± 1 kcal/mol
→ CC1C=CC=C1O.S: activation energy 55 ± 1 kcal/mol
→ C[C@H]1[C@@H]2CC[C@@]1(O)S2: activation energy 56 ± 2 kcal/mol
→ C/C=C/CCC(O)=S: activation energy 57 ± 2 kcal/mol
→ CC1=C(S)CC=C1.O: activation energy 67 ± 1 kcal/mol
→ CC/C=C\CC(O)=S: activation energy 68 ± 1 kcal/mol
→ C/C=C\C(C)C(O)=S: activation energy 69 ± 1 kcal/mol
From Nc1cnc[nH]1
→ NC1=NCN=C1: activation energy 48 ± 1 kcal/mol
→ [NH3+]c1c[n-]cn1: activation energy 53 ± 1 kcal/mol
→ NC1C=NC=N1: activation energy 54 ± 1 kcal/mol
→ N=C1CN=CN1: activation energy 80 ± 1 kcal/mol
→ [NH-]C1=CN=C[NH2+]1: activation energy 85 ± 1 kcal/mol
→ N=C1C=NCN1: activation energy 98 ± 1 kcal/mol
From CO[C@H](O)O[C@H](N)OO
→ CO.NC(OO)OC=O: activation energy 46 ± 1 kcal/mol
→ COC=O.NC(O)OO: activation energy 51 ± 1 kcal/mol
From C[C@H]1NC[C@@H](N)O1
→ CC(N)NCC=O: activation energy 53 ± 1 kcal/mol
→ CC(O)NCC=N: activation energy 54 ± 1 kcal/mol
→ C/C=N/CC(N)O: activation energy 56 ± 1 kcal/mol
→ CC(O)N/C=C/N: activation energy 70 ± 1 kcal/mol
→ CC1NC=CO1.N: activation energy 73 ± 1 kcal/mol
→ C=COC(N)CN: activation energy 78 ± 1 kcal/mol